Easiest reactions found, calculated (gas phase, no zero-point energy; reactants and products apart; from a machine-learned potential)

Start: CC(C)(Cl)C#CBr

| product | reaction energy (eV) | barrier (eV) | kind |
|---|---|---|---|
| C=C(C)C#CBr.Cl | +0.68 ± 0.02 | 2.21 ± 0.02 | loss of hydrogen chloride |
| CC(C)=C=C(Cl)Br | -0.18 ± 0.02 | 2.22 ± 0.02 | [1,3] shift of a group |
| CC1(C)C(Cl)=C1Br | +0.61 ± 0.02 | 2.57 ± 0.09 |  |
| CC(C#CBr)CCl | +0.02 ± 0.02 | 3.11 ± 0.02 |  |

* * *

Start: FC(Cl)C1=NC1.S=C1CC=NO1

| product | reaction energy (eV) | barrier (eV) | kind |
|---|---|---|---|
| F[C@H](Cl)[C@]1(Sc2ccno2)CN1 | -1.71 ± 0.04 | 0.41 ± 0.04 | addition |
| F[C@H](Cl)C1=CN1[C@]1(S)CC=NO1 | +0.89 ± 0.04 | 1.60 ± 0.04 | addition |
| F[C@H](Cl)C1=CN1[C@H]1CC(=S)ON1 | +0.89 ± 0.04 | 1.78 ± 0.04 | addition |
| F[C@H](Cl)C1=CN1S[C@H]1CC=NO1 | +1.22 ± 0.04 | 2.09 ± 0.04 | addition |